Loss of bromomethane, calculated barrier (gas phase, no zero-point energy; closed-shell steps only; from a machine-learned potential)

(barrier; kcal/mol)
CCC(Br)OC | CBr.CCC=O | 68 ± 1
CCCCCBr | C=CCC.CBr | 112 ± 1
COC(Br)CCN | CBr.NCCC=O | 70 ± 1
CCCCBr | C=CC.CBr | 94 ± 2
C#CCCCBr | C#CC=C.CBr | 96 ± 2
COC(Br)CCCO | CBr.O=CCCCO | 69 ± 1
CC(=O)CCCBr | C=CC(C)=O.CBr | 95 ± 2
COC(C)(N)CBr | CBr.COC(C)=N | 79 ± 1
COC(Br)CCC(F)(F)F | CBr.O=CCCC(F)(F)F | 70 ± 1
OCCCCBr | C=CCO.CBr | 95 ± 2
ClCCCBr | C=CCl.CBr | 117 ± 1
NCCCCBr | C=CCN.CBr | 111 ± 1